Lowest calculated barriers found (gas phase, electronic energies; relative to separate molecules; products apart, ions in contact; closed-shell steps only)

reactant: C=CCCN(C)O
product: CC1CCN(C)O1
reaction energy: -13.6 ± 0.5 kcal/mol
barrier: 50.8 ± 0.5 kcal/mol

reactant: C=CCCN(C)O
product: C=CC/C=N/C.O
reaction energy: -24.2 ± 0.5 kcal/mol
barrier: 60.2 ± 0.5 kcal/mol

reactant: C=CCCN(C)O
product: C=CCCN=C.O
reaction energy: -20.8 ± 0.5 kcal/mol
barrier: 61.2 ± 0.5 kcal/mol

reactant: C=CCCN(C)O
product: CC1CCN(O)C1
reaction energy: -18.0 ± 0.5 kcal/mol
barrier: 90.5 ± 0.6 kcal/mol

reactant: CCP[C@@H](C)[C@@H](C)O
product: C=CC(C)PCC.O
reaction energy: +14.2 ± 0.6 kcal/mol
barrier: 70.0 ± 0.6 kcal/mol

reactant: CCP[C@@H](C)[C@@H](C)O
product: CC=O.CCPCC
reaction energy: +13.9 ± 0.6 kcal/mol
barrier: 88.9 ± 0.6 kcal/mol

reactant: CCP[C@@H](C)[C@@H](C)O
product: C.C=P[C@@H](C)[C@@H](C)O
reaction energy: +21.1 ± 0.6 kcal/mol
barrier: 89.5 ± 2.1 kcal/mol

reactant: CCP[C@@H](C)[C@@H](C)O
product: CCPOC(C)CC
reaction energy: -8.2 ± 0.6 kcal/mol
barrier: 98.1 ± 0.6 kcal/mol

reactant: N=Cc1ccc([N+](=O)[O-])cc1.[CH2-][S+](C)C
product: C=[S+]C.CON([O-])c1ccc(C=N)cc1
reaction energy: +3.5 ± 2.3 kcal/mol
barrier: 36.1 ± 2.3 kcal/mol

reactant: C=C1NC(=S)O1.SC12C=C1C2
product: C=C1OC(=S)N1C1C=C(S)C1
reaction energy: -68.2 ± 0.8 kcal/mol
barrier: -1.8 ± 0.8 kcal/mol

reactant: NC1=COC1N.O[C@@H]1C(=S)[C@H]1Cl
product: N=C1[C@H](N)O[C@@H]1[C@]1(S)[C@@H](O)[C@@H]1Cl
reaction energy: -50.6 ± 0.8 kcal/mol
barrier: -0.8 ± 0.9 kcal/mol

reactant: CC(C)=C(F)CF
product: C=C(C)C(=C)F.F
reaction energy: +7.8 ± 0.5 kcal/mol
barrier: 61.9 ± 0.6 kcal/mol

reactant: CC(C)=C(F)CF
product: C=C(F)C(C)(C)F
reaction energy: -5.3 ± 0.5 kcal/mol
barrier: 62.7 ± 0.5 kcal/mol

reactant: CC(C)=C(F)CF
product: CC(C)=C=CF.F
reaction energy: +26.6 ± 0.5 kcal/mol
barrier: 76.2 ± 0.5 kcal/mol

reactant: CC(C)=C(F)CF
product: CC(C)/C(F)=C/F
reaction energy: +3.5 ± 0.5 kcal/mol
barrier: 78.4 ± 0.5 kcal/mol

reactant: CC(C)=C(F)CF
product: CC1=C(CF)C1.F
reaction energy: +43.0 ± 0.5 kcal/mol
barrier: 99.3 ± 0.5 kcal/mol

reactant: CSSC#CC(=S)N=S
product: CSSC#CC1=NSS1
reaction energy: -27.7 ± 2.1 kcal/mol
barrier: 6.9 ± 2.1 kcal/mol

reactant: CSSC#CC(=S)N=S
product: CSSC1=C=C([S-])N=[S+]1
reaction energy: -2.2 ± 2.3 kcal/mol
barrier: 18.7 ± 2.3 kcal/mol

reactant: CSSC#CC(=S)N=S
product: CSSC1=C2S3=NC23S1
reaction energy: +6.6 ± 2.1 kcal/mol
barrier: 34.3 ± 2.4 kcal/mol

reactant: CSSC#CC(=S)N=S
product: C=S.S=C=CC(=S)N=S
reaction energy: +13.3 ± 2.1 kcal/mol
barrier: 35.0 ± 2.1 kcal/mol

reactant: C=C(PCl)C1ON1C
product: C=C(PCl)C(=O)NC
reaction energy: -66.8 ± 0.6 kcal/mol
barrier: 41.2 ± 2.1 kcal/mol

reactant: C=C(PCl)C1ON1C
product: C=NC(O)C(=C)PCl
reaction energy: -40.8 ± 0.6 kcal/mol
barrier: 48.9 ± 0.6 kcal/mol

reactant: CCC(O)CNO
product: C=N.CCC=O.O
reaction energy: -5.1 ± 0.5 kcal/mol
barrier: 51.9 ± 0.5 kcal/mol

reactant: CCC(O)CNO
product: CCC(O)C=N.O
reaction energy: -25.8 ± 0.5 kcal/mol
barrier: 61.2 ± 0.5 kcal/mol

reactant: CCC(O)CNO
product: C/C=C/CNO.O
reaction energy: +15.5 ± 0.5 kcal/mol
barrier: 71.2 ± 0.5 kcal/mol

reactant: CCC(O)CNO
product: CC/C=C/NO.O
reaction energy: +14.6 ± 0.5 kcal/mol
barrier: 73.1 ± 0.5 kcal/mol

reactant: CCC(O)CNO
product: CCC=O.CNO
reaction energy: +16.9 ± 0.5 kcal/mol
barrier: 94.1 ± 0.5 kcal/mol

reactant: CCC(O)CNO
product: CC.O=CCNO
reaction energy: +17.6 ± 0.5 kcal/mol
barrier: 97.7 ± 0.5 kcal/mol

reactant: CC(=O)[C@@]1(Br)C[C@](C)(F)O1
product: C=C(C)F.CC(=O)C(=O)Br
reaction energy: +14.5 ± 0.7 kcal/mol
barrier: 47.6 ± 0.7 kcal/mol

reactant: CC(=O)[C@@]1(Br)C[C@](C)(F)O1
product: Br.CC(=O)C1=CC(C)(F)O1
reaction energy: +30.9 ± 0.7 kcal/mol
barrier: 49.5 ± 0.7 kcal/mol

reactant: CC(=O)[C@@]1(Br)C[C@](C)(F)O1
product: C=C1CC(Br)(C(C)=O)O1.F
reaction energy: +23.1 ± 0.7 kcal/mol
barrier: 61.3 ± 0.7 kcal/mol

reactant: CC(=O)[C@@]1(Br)C[C@](C)(F)O1
product: C=C(Br)C(C)=O.CC(=O)F
reaction energy: +1.5 ± 0.7 kcal/mol
barrier: 61.6 ± 0.7 kcal/mol

reactant: CC(=O)[C@@]1(Br)C[C@](C)(F)O1
product: CC(=O)C1(Br)C=C(C)O1.F
reaction energy: +30.2 ± 0.7 kcal/mol
barrier: 62.7 ± 0.7 kcal/mol

reactant: CC(=O)[C@@]1(Br)C[C@](C)(F)O1
product: CC(=O)C1=CC(C)(F)[OH+]1.[Br-]
reaction energy: +76.4 ± 0.7 kcal/mol
barrier: 99.9 ± 0.7 kcal/mol

reactant: CCC(N)C(C)(C)N=S
product: CCC(N)[N+]([S-])=C(C)C
reaction energy: -17.6 ± 2.1 kcal/mol
barrier: 28.9 ± 2.1 kcal/mol

reactant: CO/C(=N\SC)OC=O
product: COC(=O)N(C=O)SC
reaction energy: -24.2 ± 0.6 kcal/mol
barrier: 21.7 ± 0.6 kcal/mol